Calculated reactions, lowest barriers found (gas phase, no zero-point energy; relative to separate molecules; products apart, ions in contact; closed-shell steps only)

{
 "reactant": "NC12BC(=NOC1=O)OC2",
 "reactions_kcal_mol": [
  {
   "product": "[NH2+]=C1COC2=NOC(=O)[BH-]12",
   "barrier": 2.8,
   "reaction_energy": -41.2,
   "error": 0.7,
   "type": "[1,2] shift of a group"
  },
  {
   "product": "NC12COBC1=NOC2=O",
   "barrier": 13.2,
   "reaction_energy": -86.1,
   "error": 0.7
  }
 ]
}

* * *

{
 "reactant": "NC(=O)[C@@]1(Cl)CN[C@@H]1F",
 "reactions_kcal_mol": [
  {
   "product": "C=NC(F)/C(Cl)=C(/N)O",
   "barrier": 45.5,
   "reaction_energy": 13.4,
   "error": 0.7
  },
  {
   "product": "N/C(O)=C(\\Cl)C/N=C\\F",
   "barrier": 49.6,
   "reaction_energy": 10.0,
   "error": 0.6
  },
  {
   "product": "C=N.NC(=O)/C(Cl)=C/F",
   "barrier": 50.0,
   "reaction_energy": 22.2,
   "error": 0.7,
   "type": "retro-[2+2] cycloaddition"
  },
  {
   "product": "N=C(O)[C@@]1(Cl)CN[C@@H]1F",
   "barrier": 50.2,
   "reaction_energy": 15.4,
   "error": 0.6,
   "type": "[1,3] hydrogen shift"
  },
  {
   "product": "F.NC(=O)C1(Cl)C=NC1",
   "barrier": 52.0,
   "reaction_energy": 16.4,
   "error": 0.6,
   "type": "loss of hydrogen fluoride"
  },
  {
   "product": "Cl.NC(=O)C1=CNC1F",
   "barrier": 67.7,
   "reaction_energy": 23.5,
   "error": 0.6,
   "type": "loss of hydrogen chloride"
  },
  {
   "product": "F[C@H]1NC[C@H]1Cl.N=C=O",
   "barrier": 88.1,
   "reaction_energy": 17.5,
   "error": 0.6,
   "type": "loss of isocyanic acid"
  }
 ]
}

* * *

{
 "reactant": "CC/C(C(C)=O)=C(\\C)N",
 "reactions_kcal_mol": [
  {
   "product": "CC/C(C(C)=N)=C(\\C)O",
   "barrier": 7.6,
   "reaction_energy": 5.3,
   "error": 0.6,
   "type": "[1,5] hydrogen shift"
  },
  {
   "product": "C.CCC(=C=O)C(C)=N",
   "barrier": 70.2,
   "reaction_energy": 26.9,
   "error": 0.6,
   "type": "loss of methane"
  }
 ]
}

* * *

{
 "reactant": "CC(S)NN(C)CN",
 "reactions_kcal_mol": [
  {
   "product": "C/C=N/N(C)CN.S",
   "barrier": 39.7,
   "reaction_energy": 11.3,
   "error": 0.6,
   "type": "loss of hydrogen sulfide"
  },
  {
   "product": "C=N.CNNC(C)S",
   "barrier": 62.3,
   "reaction_energy": 21.6,
   "error": 0.6
  },
  {
   "product": "CC1N[N+]1(C)CN.[SH-]",
   "barrier": 63.6,
   "reaction_energy": 44.3,
   "error": 0.6
  },
  {
   "product": "C[C-](S)N[NH+](C)CN",
   "barrier": 63.7,
   "reaction_energy": 62.1,
   "error": 0.6,
   "type": "[1,3] hydrogen shift"
  },
  {
   "product": "CC=S.CN(N)CN",
   "barrier": 76.1,
   "reaction_energy": 20.8,
   "error": 0.6
  },
  {
   "product": "C.CN(CN)NC=S",
   "barrier": 84.8,
   "reaction_energy": 5.6,
   "error": 2.1,
   "type": "loss of methane"
  }
 ]
}

* * *

{
 "reactant": "COC(F)=C=O.OC1CCSO1",
 "reactions_kcal_mol": [
  {
   "product": "CO[C@@](F)(C=O)[C@]1(O)CCSO1",
   "barrier": 31.2,
   "reaction_energy": -46.5,
   "error": 0.9,
   "type": "addition"
  }
 ]
}

* * *

{
 "reactant": "N#CCCS(=O)(=O)Cl",
 "reactions_kcal_mol": [
  {
   "product": "C=CC#N.O=S(O)Cl",
   "barrier": 56.1,
   "reaction_energy": 20.6,
   "error": 0.7
  },
  {
   "product": "Cl.N#CCC=S(=O)=O",
   "barrier": 58.9,
   "reaction_energy": 37.4,
   "error": 0.6,
   "type": "loss of hydrogen chloride"
  },
  {
   "product": "N#CCC=S(=O)(O)Cl",
   "barrier": 68.1,
   "reaction_energy": 44.9,
   "error": 0.6,
   "type": "[1,3] hydrogen shift"
  },
  {
   "product": "O=S(=O)(Cl)CC1C=N1",
   "barrier": 88.6,
   "reaction_energy": 41.3,
   "error": 2.1
  },
  {
   "product": "N=C=CCS(=O)(=O)Cl",
   "barrier": 91.0,
   "reaction_energy": 23.1,
   "error": 0.6
  },
  {
   "product": "N#CCS(=O)(=O)CCl",
   "barrier": 91.2,
   "reaction_energy": 10.5,
   "error": 0.6
  },
  {
   "product": "N=C1CC1S(=O)(=O)Cl",
   "barrier": 95.5,
   "reaction_energy": 38.3,
   "error": 0.6
  }
 ]
}